Lowest calculated barriers found (gas phase, no zero-point energy; reactants and products apart; closed-shell steps only; from a machine-learned potential)

Reactions of C1[C@H]2C[C@@H]1PO2.C=C1B(O)C1Cl
- C=C=CCl.OB1C[C@@H]2C[C@H]1PO2: ΔE -46.6 ± 0.8 kcal/mol; Ea = 33.6 ± 0.8 kcal/mol
- OB1C=C1CC[C@@H]1C[C@@H](Cl)OP1: ΔE -59.5 ± 0.8 kcal/mol; Ea = 60.8 ± 0.9 kcal/mol


Reactions of C=COC(C)/N=C(\N)C(C)=O
- C=C/N=C(\N)C(C)=O.CC=O: ΔE 10.7 ± 0.8 kcal/mol; Ea = 41.6 ± 0.8 kcal/mol  (loss of acetaldehyde)
- C.C=CO/C=N/C(=N)C(C)=O: ΔE 21.8 ± 0.8 kcal/mol; Ea = 68.7 ± 0.8 kcal/mol  (loss of methane)
- C=COC(C)/N=C(\N)C(=C)O: ΔE 16.2 ± 0.8 kcal/mol; Ea = 74.8 ± 0.8 kcal/mol  ([1,3] hydrogen shift)


Reactions of NSCC=C=C=CF
- F/C=[C-]\C1=CCS[NH2+]1: ΔE 23.9 ± 0.6 kcal/mol; Ea = 25.0 ± 0.6 kcal/mol  (ring closure (ring of 5))
- NS/C=C/C#CCF: ΔE -12.1 ± 0.6 kcal/mol; Ea = 64.4 ± 0.6 kcal/mol  ([1,5] hydrogen shift)


Reactions of C1=CC(Cc2ccccc2)CCC1
- C1=C[C@@H]2C3=C[C@H]1[C@H]1CCC[C@@H](C3)[C@H]12: ΔE 32.5 ± 0.6 kcal/mol; Ea = 59.1 ± 0.6 kcal/mol


Reactions of ClCC1CC=CCC1
- C=C1CC=CCC1.Cl: ΔE 17.9 ± 0.6 kcal/mol; Ea = 60.4 ± 0.6 kcal/mol  (loss of hydrogen chloride)
- CC1(Cl)CC=CCC1: ΔE -4.2 ± 0.6 kcal/mol; Ea = 64.8 ± 0.6 kcal/mol
- C1C[C@@H]2[C@@H]3C[C@H]1[C@H]23.Cl: ΔE 36.4 ± 0.6 kcal/mol; Ea = 78.5 ± 0.6 kcal/mol  (loss of hydrogen chloride)
- C=CCCC(=C)CCl: ΔE 22.7 ± 0.6 kcal/mol; Ea = 91.8 ± 0.6 kcal/mol
- C=CCC/C=C\CCl: ΔE 24.7 ± 0.6 kcal/mol; Ea = 92.4 ± 0.6 kcal/mol
- C=C/C=C\CCCCl: ΔE 18.5 ± 0.6 kcal/mol; Ea = 98.7 ± 2.1 kcal/mol
- C=C/C=C\C(C)CCl: ΔE 18.4 ± 0.6 kcal/mol; Ea = 109.1 ± 2.1 kcal/mol


Reactions of OCC[C@@H]1C=CCC[C@H]1C(F)F
- C=C/C=C/CCO.C=CC(F)F: ΔE 42.1 ± 0.8 kcal/mol; Ea = 66.8 ± 0.9 kcal/mol  (retro-[4+2] cycloaddition)
- F.OCCC1C=CCC/C1=C/F: ΔE 19.6 ± 0.8 kcal/mol; Ea = 69.0 ± 0.9 kcal/mol  (loss of hydrogen fluoride)
- C=C[C@@H]1C=CCC[C@H]1C(F)F.O: ΔE 11.0 ± 0.8 kcal/mol; Ea = 72.3 ± 0.8 kcal/mol  (loss of water)
- CCO.FC(F)C1C=CC=CC1: ΔE 19.4 ± 0.9 kcal/mol; Ea = 82.5 ± 0.8 kcal/mol  (loss of ethanol)